Loss of hydrogen: 12 computed examples (gas phase, electronic energies; products apart; closed-shell steps only)

(barrier, reaction energy; kcal/mol)
C=C1C=CC(N)(CC)OC1 | C=C(C=O)/C=C\C(=N)CC.[H][H] | 70.5 ± 0.7 | 37.4 ± 0.7
C1=CCC1 | C1=CC=C1.[H][H] | 96.7 ± 0.2 | 71.3 ± 0.2
ClCC1=CCC1 | ClCC1=CC=C1.[H][H] | 97.3 ± 0.4 | 71.0 ± 0.4
OC1C=CC1 | O=C1C=CC1.[H][H] | 88.8 ± 0.2 | 17.7 ± 0.2
OC1=CCC1 | OC1=CC=C1.[H][H] | 98.3 ± 0.2 | 72.2 ± 0.2
OCC1(F)CCOC1 | O=CC1(F)CCOC1.[H][H] | 94.1 ± 0.6 | 28.4 ± 0.6
FC1(Cl)CC=CC1 | FC1(Cl)C=CC=C1.[H][H] | 74.5 ± 0.5 | 40.3 ± 0.5
CC(C)=CNN | C=C(C)/C=N/N.[H][H] | 61.0 ± 0.4 | 21.8 ± 0.4
CONC/N=N\CO | CON/C=N\N=C/O.[H][H] | 66.0 ± 0.6 | 0.8 ± 0.6
OB(O)C1=CCC1 | OB(O)C1=CC=C1.[H][H] | 96.1 ± 0.5 | 69.3 ± 0.5
ClC1=CCC1 | ClC1=CC=C1.[H][H] | 98.3 ± 0.3 | 72.8 ± 0.3
CB([SiH3])C/C(O)=N/NC#N | CB1C/C(=N/NC#N)O[SiH2]1.[H][H] | 45.7 ± 0.7 | -6.3 ± 0.7